Computed activation energies (electronic energies, gas phase; relative to separate molecules; closed-shell steps only)

Start: CO/C(CN)=N\CN

| product | barrier (kJ/mol) |
|---|---|
| C.N/C=N/C(=O)CN | 263 ± 2 |

Start: O=C1OCOC1=C=S

| product | barrier (kJ/mol) |
|---|---|
| C=O.O=C=C([S-])C#[O+] | 286 ± 3 |
| O=C=C(C=S)OC=O | 309 ± 2 |
| O=COC(=O)C#CS | 355 ± 9 |

Start: C=C1CN(O)N1.OCNO

| product | barrier (kJ/mol) |
|---|---|
| CC1(OCNO)CN(O)N1 | 173 ± 3 |
| CC1(N(O)CO)CN(O)N1 | 207 ± 3 |
| OCN(O)CC1CN(O)N1 | 274 ± 3 |

Start: CC(F)(S)CS

| product | barrier (kJ/mol) |
|---|---|
| CC(=S)CS.F | 183 ± 2 |
| C/C(S)=C\S.F | 238 ± 2 |
| C=C(S)CS.F | 238 ± 2 |
| C=C(F)CS.S | 286 ± 2 |
| C/C(F)=C\S.S | 289 ± 2 |
| C=S.CC(F)S | 367 ± 2 |
| C.FC(=S)CS | 387 ± 9 |

Start: BC(=S)Cl

| product | barrier (kJ/mol) |
|---|---|
| ClC1=[S+][BH2-]1 | 23 ± 1 |

Start: FC12[BH2-][S+]1C2

| product | barrier (kJ/mol) |
|---|---|
| BSC(=C)F | 105 ± 2 |
| FC1BSC1 | 111 ± 2 |
| FC1[BH2-][S+]=C1 | 159 ± 2 |
| FC1=C[SH+][BH2-]1 | 186 ± 2 |